Calculated relative energies of isomers, kcal/mol (gas phase, no zero-point energy; best shapes found; ±0.6 kcal/mol)

C=C=C1C(C)=CC1C ≈ C=C=C=C(C)/C=C/C < C=CC1=C(C)C1C=C < CC1=CC(C)CC#C1
0, 0, 9, 15

CC1=N/C(=C\O)C(O)C1 < CC1C=COC(CO)=N1 < CC1=CC(O)C(CO)=N1 < C[C@@]12C[C@@H]1OC(CO)=N2 < CC1=N[C@@]2(CO)O[C@H]2C1 < C=C(C)/N=C(\C=O)CO < C=C1C[C@@H]2O[C@]2(CO)N1
0, 6, 9, 15, 16, 20, 21

COCC1CC(=O)C=C1N < COCC(C)C(=N)C=C=O < COCC(C)C(N)=C=C=O < COC[C@@H]1C[C@]1(N)C#CO
0, 29, 33, 77

C[C@H](F)[C@H]1CCCN1 < C=C[C@@H](NC)[C@H](C)F < C[C@H](F)[C@H]1[C@@H](C)N1C < C=[C-][C@@H]([NH2+]C)[C@H](C)F
0, 18, 24, 81

CC(=O)[C@@]1(CC=O)C[C@H]1O < C/C(C=O)=C(/C)OCC=O < C=C(CO)C(=C)OCC=O < C/C(OCC=O)=C1/CC1O
0, 7, 19, 37

CC/C(=C\S)CBr < CC/C(=C/Br)CS < SC1(CBr)CCC1 < SCC1(CBr)CC1
0, 2, 5, 7

CC[C@@H](C=N)[C@@H](O)S < CC/C(=C/N)C(O)S < CC[C@@H](C=[NH2+])[C@H](O)[S-]
0, 1, 31

CC(O)(Cl)CC#N < CC1(O)N=C1CCl < CC(O)(Cl)C1=NC1
0, 40, 42

OC1(O)CCCN=C1F < OCN1CCC(O)=C1F < OC1=C(F)N(O)CCC1 < CCCN(O)C(F)=C=O
0, 27, 48, 77

C=CC(=O)C(C)(C)C(N)=O < CC1(C)C(=N)OCCC1=O < CC(C)(C#N)C(=O)CCO < CC(C)(C=N)C(=O)CC=O < CC(C)C(=O)CCOC#N < C=COC(=N)C(C)(C)C=O
0, 6, 9, 20, 24, 29